Isomers, calculated energies in kcal/mol (electronic energies, gas phase; best shapes found; ±0.6 kcal/mol)

isomer,energy
C=CC(=O)C(=C)C,0
C=C(C)C(=C)C=O,2
C=C(C)[C@@]12C[C@@H]1O2,56

isomer,energy
CCSCCCC(N)=O,0
CCSCCCC(=N)O,11
CCSCC/C=C(/N)O,25

isomer,energy
C[C@@]1(N)C[C@@H]2[C@@H](O)N[Si@@H]21,0
C[C@@]1(N)CC(=N)[C@H](O)[SiH2]1,3
C[C@@]1(N)C[C@@](N)(C=O)[SiH2]1,13
C[C@@]1(N)C[C@@H](/N=C/O)[SiH2]1,15
CC(C)(N)[SiH2]C1=NC1O,30
C[C@@]1(N)C[C@]2(N[C@@H]2O)[SiH2]1,35
CC1(N)C[C-](/[NH+]=C\O)[SiH2]1,53
CC1(N)C[C-](/[NH+]=C/O)[SiH2]1,55
C[C@@]1([NH3+])C[C@]2(N[C@@H]2O)[SiH-]1,71

isomer,energy
CC(C)CCNC=O,0
CC(C)C(C=O)CN,16
CC(C)/C(=C/O)CN,19
CC(C)C(C=N)CO,19
CC(C)[C@@H]1CN[C@H]1O,25